Lowest calculated barriers found (electronic energies, gas phase; relative to separate molecules; products apart, ions in contact; closed-shell steps only; machine-learned potential)

Reactant: COC(=O)[C@]12P[C@H]1P2
Product: COC(=O)C1=[PH]=[PH]=C1
Barrier: 43.7 ± 2.1 kcal/mol
Reaction energy: -21.2 ± 0.6 kcal/mol

Reactant: COC(=O)[C@]12P[C@H]1P2
Product: COPC1PC1=C=O
Barrier: 45.0 ± 0.6 kcal/mol
Reaction energy: 6.6 ± 0.6 kcal/mol

Reactant: OC(C=C=C=S)C[SiH3]
Product: OC1C=C=CS[SiH2]C1
Barrier: 36.2 ± 0.6 kcal/mol
Reaction energy: -31.7 ± 0.6 kcal/mol

Reactant: OC(C=C=C=S)C[SiH3]
Product: OC1C=C(C=S)[SiH2]C1
Barrier: 36.8 ± 0.6 kcal/mol
Reaction energy: -37.8 ± 0.6 kcal/mol

Reactant: OC(C=C=C=S)C[SiH3]
Product: OC1CC#CS[SiH2]C1
Barrier: 42.1 ± 0.6 kcal/mol
Reaction energy: -27.4 ± 0.6 kcal/mol

Reactant: OC(C=C=C=S)C[SiH3]
Product: C#CC=S.O=CC[SiH3]
Barrier: 48.9 ± 0.6 kcal/mol
Reaction energy: 18.4 ± 0.6 kcal/mol

Reactant: OC(C=C=C=S)C[SiH3]
Product: C#CC=S.O/C=C\[SiH3]
Barrier: 59.2 ± 0.6 kcal/mol
Reaction energy: 25.0 ± 0.6 kcal/mol

Reactant: OC(C=C=C=S)C[SiH3]
Product: [SiH3]CC1C=C=C(S)O1
Barrier: 67.6 ± 0.6 kcal/mol
Reaction energy: 21.3 ± 0.6 kcal/mol

Reactant: OC(C=C=C=S)C[SiH3]
Product: O.[SiH3]CC=C=C=C=S
Barrier: 70.8 ± 2.1 kcal/mol
Reaction energy: 15.4 ± 0.6 kcal/mol

Reactant: OC(C=C=C=S)C[SiH3]
Product: C=C=C=S.O=CC[SiH3]
Barrier: 79.7 ± 2.1 kcal/mol
Reaction energy: 15.9 ± 0.6 kcal/mol

Reactant: OC(C=C=C=S)C[SiH3]
Product: C[SiH3].O=CC=C=C=S
Barrier: 89.2 ± 0.6 kcal/mol
Reaction energy: 12.5 ± 0.6 kcal/mol

Reactant: CC(C)(C)/[NH+]=C/C[N+](=O)[O-]
Product: C=C=[NH+]C(C)(C)C.O=NO
Barrier: 57.6 ± 0.8 kcal/mol
Reaction energy: 19.1 ± 0.7 kcal/mol

Reactant: CC(C)(C)/[NH+]=C/C[N+](=O)[O-]
Product: C[NH+]1C(C[N+](=O)[O-])C1(C)C
Barrier: 98.3 ± 2.2 kcal/mol
Reaction energy: 11.2 ± 0.7 kcal/mol

Reactant: CC/C(C)=N/CON
Product: C=NC(C)CC.N=O
Barrier: 52.5 ± 0.6 kcal/mol
Reaction energy: 30.2 ± 2.1 kcal/mol

Reactant: CC/C(C)=N/CON
Product: CCC1(C)NCON1
Barrier: 52.8 ± 0.6 kcal/mol
Reaction energy: -11.4 ± 0.6 kcal/mol

Reactant: CC/C(C)=N/CON
Product: C/C=C(\C)NCON
Barrier: 64.8 ± 0.6 kcal/mol
Reaction energy: 3.4 ± 0.6 kcal/mol

Reactant: CC/C(C)=N/CON
Product: CC/C(C)=N/[CH-]O[NH3+]
Barrier: 64.9 ± 0.6 kcal/mol
Reaction energy: 63.0 ± 0.6 kcal/mol

Reactant: C=C(C)/C(C)=C/Br
Product: CC1=C(C)C(Br)C1
Barrier: 38.4 ± 0.5 kcal/mol
Reaction energy: 3.1 ± 0.5 kcal/mol

Reactant: C=C(C)/C(C)=C/Br
Product: CC1=CC1(C)CBr
Barrier: 77.0 ± 2.1 kcal/mol
Reaction energy: 29.8 ± 0.5 kcal/mol

Reactant: C#CCN=C.CC#CC(C)=O
Product: C=NC=C=CC(C)(O)C#CC
Barrier: 34.0 ± 0.8 kcal/mol
Reaction energy: -13.5 ± 0.8 kcal/mol

Reactant: O=CNC#CC=S
Product: S=Cc1[c-][nH+]co1
Barrier: 22.9 ± 0.5 kcal/mol
Reaction energy: 13.1 ± 0.5 kcal/mol

Reactant: O=CNC#CC=S
Product: O/C=N/C#CC=S
Barrier: 42.8 ± 0.5 kcal/mol
Reaction energy: 6.7 ± 0.5 kcal/mol

Reactant: O=CNC#CC=S
Product: O=CN=C=C=CS
Barrier: 43.4 ± 0.5 kcal/mol
Reaction energy: 9.2 ± 0.5 kcal/mol

Reactant: O=CNC#CC=S
Product: O=CN=C=CC=S
Barrier: 75.4 ± 0.5 kcal/mol
Reaction energy: -6.5 ± 0.5 kcal/mol

Reactant: OC(=C/S)/C(Br)=C1/CNS1
Product: O/C(C=S)=C(\Br)C1CNS1
Barrier: 26.2 ± 0.7 kcal/mol
Reaction energy: -3.6 ± 0.7 kcal/mol